Loss of methanol: 12 computed examples (electronic energies, gas phase; products apart; closed-shell steps only; ±3 kJ/mol)

reaction energy in kJ/mol
COC(C)/C(N)=C(/C)O → C/C=C(/N)C(C)=O.CO: 25
CO[C@H](S)[C@@H]1NC[C@@]1(F)Cl → CO.F[C@@]1(Cl)CN[C@H]1C=S: 75
CO/C(O)=C(/CNN)N(C)C → CN(C)C(=C=O)CNN.CO: 86
C=C(Cl)C(C)(O)OC → C=C(O)C(=C)Cl.CO: 87
CON([SiH2]N)C(C)C=O → CC(C=O)/N=[SiH]\N.CO: -27
COC/C(Cl)=C/O → C=C(Cl)C=O.CO: 45
COC(C)CNCl → C=CCNCl.CO: 89
CCC#CC(C)(F)OC → C=C(F)C#CCC.CO: 103
C[C@H](Br)[C@@](N)(O)CO → CC(Br)C(N)=O.CO: 21
COC(=C=NSC)CF → CO.CSN=C=C=CF: 109
OCC1(CO)CCCN1 → CO.OCC1=NCCC1: 74
CO[C@]1(Br)C=C[C@@H](C)O1 → CC1C=C=C(Br)O1.CO: 325